Easiest reactions found, calculated (gas phase, no zero-point energy; reactants and products apart; closed-shell steps only)

{"reactant": "C[C@H]1CC(=S)[C@@H]1S", "reactions_kcal_mol": [{"product": "C[C@H]1C[C@]2(S)S[C@H]12", "barrier": 37.0, "reaction_energy": 4.0, "error": 0.5}, {"product": "C=CC/C(S)=C\\S", "barrier": 37.7, "reaction_energy": 1.4, "error": 0.5}, {"product": "C[C@H]1C[C@H](S)C1=S", "barrier": 41.0, "reaction_energy": -0.8, "error": 0.5}, {"product": "C/C=C/S.C=C=S", "barrier": 44.9, "reaction_energy": 25.5, "error": 0.5, "type": "retro-[2+2] cycloaddition"}, {"product": "C=C(S)C(C)C=S", "barrier": 48.5, "reaction_energy": 0.4, "error": 0.5}, {"product": "C[C@H]1C=C(S)[C@@H]1S", "barrier": 56.3, "reaction_energy": 5.2, "error": 0.5}, {"product": "CC(C)C1SC1=S", "barrier": 68.7, "reaction_energy": -6.4, "error": 0.5}]}


{"reactant": "c1ccc(OCCc2ccco2)cc1", "reactions_kcal_mol": [{"product": "C1=C[C@H]2[C@H]3C=C[C@@H]4C=C3OCC[C@@]42O1", "barrier": 81.1, "reaction_energy": 60.8, "error": 0.6}, {"product": "O/C=C\\C=C=CCOc1ccccc1", "barrier": 88.0, "reaction_energy": 36.4, "error": 0.6}, {"product": "C1=CC=C(OCCc2ccco2)CC=1", "barrier": 112.0, "reaction_energy": 75.7, "error": 0.6}]}


{"reactant": "CC#CC1(C)PNC(C)=C1C", "reactions_kcal_mol": [{"product": "C=C1NP[C@]2(C)/C(=C\\C)[C@]12C", "barrier": 53.2, "reaction_energy": 3.4, "error": 0.8}, {"product": "CC#C[C@]1(C)P2N[C@@H](C)[C@@]21C", "barrier": 69.0, "reaction_energy": 13.7, "error": 2.1}]}


{"reactant": "O=S(=O)(O)OCCBr", "reactions_kcal_mol": [{"product": "O=S(=O)=O.OCCBr", "barrier": 37.1, "reaction_energy": 26.0, "error": 0.6}, {"product": "O=S(=O)([O-])[OH+]CCBr", "barrier": 37.2, "reaction_energy": 12.6, "error": 0.6, "type": "[1,3] hydrogen shift"}, {"product": "C=CBr.O=S(=O)(O)O", "barrier": 47.1, "reaction_energy": 17.7, "error": 0.6}, {"product": "CC(Br)OS(=O)(=O)O", "barrier": 61.9, "reaction_energy": -2.8, "error": 0.6}, {"product": "Br.C=COS(=O)(=O)O", "barrier": 64.7, "reaction_energy": 21.3, "error": 0.6, "type": "loss of hydrogen bromide"}, {"product": "Br.O=S1(=O)OCCO1", "barrier": 71.7, "reaction_energy": 16.6, "error": 0.7, "type": "loss of hydrogen bromide"}]}


{"reactant": "CN=C=NC#N.Cc1non(O)[nH]o1", "reactions_kcal_mol": [{"product": "C/N=C(\\Cc1non(O)[nH]o1)N=C=N", "barrier": 76.3, "reaction_energy": -9.3, "error": 1.0, "type": "addition"}]}


{"reactant": "CC(=O)COP.S=C(S)C1=NO[C]1", "reactions_kcal_mol": [{"product": "CC(=O)COPC1ON=C1C(=S)S", "barrier": -5.0, "reaction_energy": -92.5, "error": 0.9, "type": "addition"}]}


{"reactant": "C/C(C=C=O)=C/Cl", "reactions_kcal_mol": [{"product": "CC1=CC(=O)C1Cl", "barrier": 37.8, "reaction_energy": 1.8, "error": 0.5, "type": "ring closure (ring of 4)"}, {"product": "O=C/C=C1\\CC1Cl", "barrier": 63.1, "reaction_energy": 23.8, "error": 2.1}, {"product": "CC(=O)C=C=CCl", "barrier": 88.6, "reaction_energy": 13.5, "error": 0.5, "type": "[1,3] shift of a group"}, {"product": "C/C(C#CO)=C/Cl", "barrier": 93.0, "reaction_energy": 32.3, "error": 0.5}, {"product": "C#CO.C=C=CCl", "barrier": 97.1, "reaction_energy": 77.8, "error": 0.5}]}


{"reactant": "CCOC(=O)/N=C/C(C)C", "reactions_kcal_mol": [{"product": "C=C.CC(C)/C=N/C(=O)O", "barrier": 52.0, "reaction_energy": 18.3, "error": 0.7, "type": "loss of ethylene"}, {"product": "CC(C)C#N.CCO[C]O", "barrier": 89.8, "reaction_energy": 50.4, "error": 0.8}, {"product": "C=O.CC(=O)/N=C/C(C)C", "barrier": 103.3, "reaction_energy": 27.1, "error": 0.7, "type": "loss of formaldehyde"}]}